Calculated reaction path (electronic energies, gas phase; ±0.6 kcal/mol)

C/C=C(/C)C(Cl)N=C=O → C=C/C(C)=C\N=C=O.Cl (loss of hydrogen chloride)

Reactant (Å):
C -0.91 -0.85 1.66
C -1.28 -0.46 0.26
C -0.51 0.15 -0.65
C -1.03 0.57 -1.99
C 0.93 0.51 -0.42
Cl 1.03 2.12 0.41
N 1.66 -0.49 0.30
C 2.66 -0.42 0.98
O 3.59 -0.50 1.68
H -1.80 -0.80 2.30
H -0.15 -0.21 2.08
H -0.55 -1.88 1.70
H -2.29 -0.68 -0.05
H -0.47 0.11 -2.80
H -0.94 1.66 -2.11
H -2.08 0.31 -2.10
H 1.42 0.68 -1.38

Transition state (Å), 42 kcal/mol above it:
C -0.92 -0.52 1.64
C -1.33 -0.38 0.29
C -0.49 -0.12 -0.79
C -1.06 0.53 -2.02
C 0.89 -0.14 -0.64
Cl 0.94 1.86 1.43
N 1.56 -0.94 0.24
C 2.66 -0.79 0.75
O 3.68 -0.79 1.30
H -1.72 -0.57 2.37
H -0.31 0.54 1.73
H -0.10 -1.19 1.85
H -2.38 -0.17 0.11
H -0.41 0.38 -2.89
H -1.19 1.60 -1.87
H -2.03 0.10 -2.26
H 1.49 0.41 -1.35

Product (Å), at 9 kcal/mol:
C -1.11 -0.79 1.58
C -1.34 -0.21 0.39
C -0.43 -0.06 -0.75
C -1.07 0.44 -2.02
C 0.89 -0.29 -0.74
Cl 0.77 2.46 1.93
N 1.58 -0.73 0.38
C 2.74 -0.95 0.65
O 3.81 -1.21 1.04
H -1.90 -0.81 2.32
H 0.07 1.41 1.69
H -0.17 -1.25 1.83
H -2.33 0.21 0.23
H -0.33 0.56 -2.81
H -1.55 1.40 -1.85
H -1.83 -0.26 -2.36
H 1.48 -0.12 -1.63

Changing bonds at start, saddle and product (Å; atoms numbered as listed): C1–H11 1.09, 1.22, 2.49; C5–Cl6 1.82, 2.87, 3.83; Cl6–H11 3.11, 1.84, 1.28